Calculated relative energies of isomers, kcal/mol (gas phase, no zero-point energy; best shapes found; from a machine-learned potential, ±0.6 kcal/mol)

COC(=N)/C(Br)=N/O < COC(=N)/C(Br)=N\O < CO/C(N)=C(\Br)N=O
0.0, 4.6, 15.4

---

C[C@@H]1SCC(=S)[C@H]1C < CC1=C[C@@H](S)S[C@H]1C < C[C@@H]1[C@H]2S[C@H]2S[C@H]1C
0.0, 1.6, 4.2

---

N[Si]1(O)NCNN1 < N=CNN[SiH](N)O < N[C@@H]1NN[Si@@H](O)N1 < O[SiH]1NNCNN1 < C=NN[SiH](O)NN < [O-][SiH]1NNCN[NH2+]1
0.0, 22.7, 28.0, 54.1, 55.6, 78.2

---

O=C1C[C@@H]2CN2[C@H]1Cl < C=[N+]1CCC([O-])=C1Cl < C=CC/N=C\C(=O)Cl < OC1=C[C@@H]2CN2[C@H]1Cl < OC1=C(Cl)N2CC2C1 < O/C(=C/Cl)CC1C=N1
0.0, 1.9, 2.9, 7.9, 9.6, 29.9

---

CC(=O)CC(O)N(C)O < C/C(O)=C/C(O)N(C)O < CN(O)[C@@H]1C[C@@](C)(O)O1
0.0, 8.9, 14.4

---

O=CC(O)=S < O=C1SC1O < O=C=C(O)S < OC([S-])=C=[OH+]
0.0, 13.4, 23.1, 51.1